Computed reactions, easiest found (electronic energies, gas phase; products apart)

# CC/C(C)=C(\OC)N(C)N

| product | barrier (kJ/mol) | reaction energy (kJ/mol) | kind |
|---|---|---|---|
| C=N/C(OC)=C(\C)CC.N | 206 ± 9 | -55 ± 3 | loss of ammonia |
| CCC(C)(C)C(=O)N(C)N | 269 ± 3 | -153 ± 3 | [1,3] shift of a group |